Easiest reactions found, calculated (gas phase, electronic energies; products apart; from a machine-learned potential)

# CC1=CC(C)CN1CN
  C=N.CC1=NCC(C)C1   barrier 199 ± 3 kJ/mol   ΔE = 57 ± 3 kJ/mol
  C=N.CC1=CC(C)CN1   barrier 249 ± 3 kJ/mol   ΔE = 89 ± 3 kJ/mol

# C=CC/C=C/CN=[N+]=[N-]
  C=CCC(C=C)N=[N+]=[N-]   barrier 100 ± 3 kJ/mol   ΔE = -2 ± 3 kJ/mol  ([3,3] sigmatropic shift)
  C=CC[C@H]1[C@@H]2CN12.N#N   barrier 171 ± 3 kJ/mol   ΔE = -94 ± 3 kJ/mol  (loss of nitrogen)
  C=CC/C=C/C=N.N#N   barrier 173 ± 9 kJ/mol   ΔE = -229 ± 3 kJ/mol  (loss of nitrogen)
  C[C@H]1C[C@@H]1/C=C/N=[N+]=[N-]   barrier 269 ± 3 kJ/mol   ΔE = 4 ± 3 kJ/mol